[2+2] cycloaddition: 6 computed examples (gas phase, electronic energies; relative to separate molecules; closed-shell steps only)

(barrier, reaction energy; kcal/mol)
C=P(C)(C)C.N#C/C=C/CCl → CP1(C)(C)CC(CCl)C1C#N: 3.1 ± 0.8, -21.3 ± 0.8
BO.C=CCCl → ClCC1C[BH2-][OH+]1: 34.4 ± 0.4, +16.2 ± 0.4
C=COSCC.CP(C)C=C=O → CCSO[C@@H]1C[C@H](P(C)C)C1=O: 36.9 ± 0.8, -18.9 ± 0.8
O=CO.S/C=C\CCl → O[C@@H]1O[C@@H](S)[C@H]1CCl: 52.7 ± 0.6, +7.2 ± 0.6
C#N.CP(C)/C=C\CCl → CP(C)[C@@H]1C=N[C@@H]1CCl: 68.0 ± 2.1, +0.6 ± 0.6
C#N.F/C=C\CCl → F[C@@H]1N=C[C@@H]1CCl: 72.1 ± 0.5, -3.0 ± 0.5